Easiest reactions found, calculated (gas phase, no zero-point energy; relative to separate molecules; machine-learned potential, ±0.8 kcal/mol)

**C=NC(F)CO.CC(=O)NCP**

| product | reaction energy (kcal/mol) | barrier (kcal/mol) | kind |
|---|---|---|---|
| CC(O)(C/N=C(\F)CO)NCP | -2.8 | 48.7 | addition |